Isomers, calculated energies in kJ/mol (gas phase, no zero-point energy; best shapes found)

C/N=C(C=O)\C=C/[SiH3]  0
C/N=C\C(C=O)=C/[SiH3]  4 ± 2
CN1[C@@H]2[C@H]3[SiH2]OC[C@]321  37 ± 2
C=N[C@H]1/C(=C/O)[C@@H]1[SiH3]  103 ± 2
CN1[C@@H]2[C@@H]([SiH3])[C@@]21C=O  155 ± 2

Cc1[nH]ccc1Cl  0
Cn1ccc(Cl)c1  34 ± 2
CC1N=CC=C1Cl  60 ± 2
CC1=NC=CC1Cl  68 ± 2
CC1(Cl)C=CN=C1  83 ± 2

C/C(C#[N+][S-])=C(\C)CC#N  0
C=C1/C(=N\S)N=C=CC1C  184 ± 9
CC1=C(N=S)N=C=CC1C  227 ± 9
C[C@@H]1C#CN=C(N=S)[C@@H]1C  355 ± 9

NC1=CB(N=S)CS1  0
N=C1CB(N=S)CS1  15 ± 9
N=C=CB(CS)N=S  110 ± 9
[NH2+]=C1C[B-](N=S)=CS1  125 ± 9
N=C1C=[B-](N=S)C[SH+]1  191 ± 9